Calculated start, saddle point and product (gas phase, no zero-point energy; ±3 kJ/mol)

CC1(C)CC(N)(N)CC(F)O1 → CC1(C)CC(=N)CC(F)O1.N (loss of ammonia)

26
reactant, positions in Å
C 0.9 -0.2 2.5
C 0.1 -0.2 1.2
C -1.4 -0.0 1.6
C 0.6 0.8 0.2
C 0.2 0.5 -1.3
N -1.2 0.8 -1.6
N 1.1 1.4 -2.1
C 0.5 -0.9 -1.6
C -0.0 -1.9 -0.6
F -1.4 -2.0 -0.8
O 0.3 -1.6 0.7
H 0.8 0.8 2.9
H 0.6 -0.9 3.2
H 1.9 -0.4 2.2
H -2.1 -0.1 0.7
H -1.5 0.9 2.0
H -1.7 -0.8 2.3
H 1.7 0.8 0.2
H 0.3 1.8 0.5
H -1.8 0.1 -1.3
H -1.5 1.7 -1.2
H 1.1 2.3 -1.8
H 0.8 1.4 -3.0
H 1.6 -1.0 -1.6
H 0.2 -1.2 -2.6
H 0.3 -2.9 -0.8

26
transition state, 228 kJ/mol above the reactant
C 0.9 -0.1 2.5
C 0.1 -0.2 1.2
C -1.4 0.1 1.5
C 0.7 0.8 0.2
C 0.4 0.5 -1.3
N -1.1 0.8 -1.7
N 1.0 1.3 -2.3
C 0.7 -1.0 -1.6
C 0.0 -1.9 -0.5
F -1.4 -1.9 -0.8
O 0.3 -1.6 0.8
H 0.8 0.9 2.9
H 0.4 -0.8 3.2
H 1.9 -0.4 2.3
H -2.0 -0.0 0.6
H -1.5 1.1 1.9
H -1.8 -0.7 2.2
H 1.8 0.7 0.3
H 0.4 1.8 0.4
H -1.7 0.0 -1.8
H -1.5 1.5 -1.1
H 1.4 2.2 -1.8
H -0.5 1.3 -2.5
H 1.7 -1.1 -1.5
H 0.3 -1.2 -2.6
H 0.3 -2.9 -0.7

26
product, 25 kJ/mol relative to the reactant
C 1.2 -0.2 2.6
C 0.5 -0.2 1.3
C -0.9 0.4 1.4
C 1.3 0.7 0.3
C 0.9 0.5 -1.1
N -2.7 0.8 -1.9
N 0.5 1.3 -2.0
C 0.9 -1.0 -1.5
C 0.2 -1.8 -0.5
F -1.2 -1.7 -0.6
O 0.5 -1.5 0.8
H 1.3 0.8 3.0
H 0.6 -0.8 3.3
H 2.2 -0.6 2.5
H -1.4 0.5 0.4
H -0.9 1.3 1.9
H -1.5 -0.3 1.9
H 2.4 0.4 0.3
H 1.3 1.7 0.5
H -2.6 -0.2 -1.7
H -3.4 0.9 -2.6
H 0.6 2.3 -1.6
H -1.8 1.0 -2.4
H 1.9 -1.3 -1.6
H 0.4 -1.1 -2.5
H 0.4 -2.9 -0.6

Bond lengths, start to saddle to product (Å; atoms in order): C5–N6 1.46, 1.59, 3.64; N7–H23 1.01, 1.53, 2.38; N6–H23 2.45, 1.17, 1.01